Computed reactant, transition state and product (electronic energies, gas phase; machine-learned potential, ±0.6 kcal/mol)

ClC(Cl)OC1C=C1 → ClC1C=C1.O=CCl

Start (Å)
Cl 2.341 0.191 0.204
C 1.175 -0.544 -0.956
Cl 0.647 0.729 -2.113
O 0.161 -1.204 -0.374
C -0.802 -0.533 0.463
C -0.458 0.561 1.384
C -1.155 0.889 0.334
H 1.747 -1.253 -1.536
H -1.522 -1.304 0.700
H 0.044 0.845 2.289
H -1.645 1.643 -0.253

Saddle point (Å), 26 kcal/mol above the start
Cl 2.162 0.323 0.474
C 1.062 -0.764 -1.103
Cl 0.513 0.645 -2.143
O 0.194 -1.459 -0.596
C -1.077 -0.367 0.679
C -0.312 0.573 1.346
C -1.127 0.954 0.339
H 1.985 -1.143 -1.521
H -1.593 -1.303 0.731
H 0.273 0.826 2.204
H -1.547 1.732 -0.268

Product (Å), -5 kcal/mol from the start
Cl 1.863 0.465 0.905
C 0.692 -1.161 -1.829
Cl 0.169 0.231 -2.781
O -0.064 -1.952 -1.380
C -0.908 -0.110 1.057
C 0.199 0.711 1.564
C -0.880 1.129 0.661
H 1.777 -1.167 -1.728
H -1.336 -1.093 1.017
H 0.299 1.037 2.590
H -1.276 1.928 0.063

Bond lengths, start to saddle to product (Å; atoms in order): Cl1-C2 1.80, 2.21, 3.39; O4-C5 1.44, 2.11, 3.17; Cl1-C6 3.06, 2.64, 1.81


CC1C=C=C(O)N(C)N1CO → CC1C=CC(=O)N(C)N1CO ([1,3] hydrogen shift)

Start (Å)
C 1.089 1.395 1.743
C 0.673 1.012 0.336
C -0.461 1.865 -0.213
C -1.065 1.451 -1.342
C -0.564 0.234 -1.823
O -0.520 -0.048 -3.134
N -0.133 -0.740 -1.028
C 0.114 -2.111 -1.427
N 0.264 -0.408 0.287
C -0.775 -0.798 1.251
O -0.234 -1.459 2.364
H 1.872 0.739 2.124
H 1.474 2.414 1.726
H 0.243 1.391 2.432
H 1.545 1.080 -0.318
H -0.810 2.708 0.378
H -0.958 0.706 -3.552
H -0.417 -2.307 -2.351
H 1.180 -2.276 -1.569
H -0.241 -2.779 -0.644
H -1.431 -1.511 0.763
H -1.370 0.066 1.553
H 0.250 -0.822 2.893

Saddle point (Å), 15 kcal/mol above the start
C 0.973 1.382 1.779
C 0.697 0.977 0.341
C -0.333 1.881 -0.329
C -1.058 1.405 -1.354
C -0.681 0.064 -1.771
O -1.087 -0.082 -2.982
N 0.009 -0.802 -1.066
C 0.405 -2.125 -1.495
N 0.325 -0.450 0.276
C -0.788 -0.834 1.159
O -0.338 -1.434 2.344
H 1.714 0.727 2.236
H 1.361 2.399 1.791
H 0.063 1.384 2.381
H 1.637 1.056 -0.214
H -0.396 2.908 0.015
H -1.530 1.031 -2.775
H 0.041 -2.276 -2.506
H 1.489 -2.206 -1.463
H -0.025 -2.874 -0.829
H -1.371 -1.590 0.641
H -1.434 0.023 1.367
H 0.048 -0.760 2.905

Product (Å), -53 kcal/mol from the start
C 0.964 1.399 1.742
C 0.721 0.969 0.304
C -0.313 1.824 -0.385
C -1.031 1.300 -1.380
C -0.747 -0.065 -1.889
O -1.178 -0.457 -2.963
N 0.120 -0.796 -1.120
C 0.481 -2.150 -1.472
N 0.350 -0.447 0.233
C -0.782 -0.833 1.082
O -0.370 -1.448 2.276
H 1.700 0.750 2.214
H 1.347 2.418 1.756
H 0.043 1.394 2.328
H 1.664 1.057 -0.244
H -0.447 2.853 -0.073
H -1.781 1.852 -1.927
H 0.239 -2.298 -2.520
H 1.545 -2.291 -1.300
H -0.072 -2.874 -0.869
H -1.355 -1.582 0.544
H -1.434 0.020 1.290
H 0.060 -0.794 2.828

Bond lengths, start to saddle to product (Å; atoms in order): O6-H17 0.97, 1.22, 2.60; C4-H17 2.33, 1.54, 1.08